[1,2] hydrogen shift, calculated barrier (gas phase, electronic energies; closed-shell steps only; from a machine-learned potential, ±0.03 eV)

barrier in eV
- OC1C=NC(=S)CN1 → OC1=[NH+]CC([S-])=NC1: 1.82
- C=NPCC#CC → C=[NH+][P-]CC#CC: 2.40
- CCC1(C)CC=N[SiH2]1 → CCC1(C)CC=[NH+][SiH-]1: 3.08
- CC(C)C/N=C(\[O-])F → CC(C)[CH-]NC(=O)F: 3.19
- CC[C@H](C)[C@H]1[SiH2]NCCN1N → CCC(C)C1[SiH2]NC[CH-][NH+]1N: 3.63
- CN(C)C(N)(CO)NO → CN(C)C(N)(CO)[NH2+][O-]: 4.35